Isomers by computed energy, kcal/mol (gas phase, no zero-point energy; best shapes found; ±0.6 kcal/mol)

| isomer | energy |
|---|---|
| FCc1ccc(S)[nH]1 | 0.0 |
| FCC1C=CC(S)=N1 | 11.6 |
| FCC1=NC(S)C=C1 | 16.8 |
| FCC1=C[C@H]2S[C@H]2N1 | 18.6 |